Ring closure (ring of 4), calculated barrier (gas phase, no zero-point energy; closed-shell steps only)

barrier in kcal/mol
- C=NC(=S)C(C)(C)Cl → CC(C)(Cl)C1=NCS1: 23.1 ± 0.6
- C=C=C(N=C(C)C)OP → C=C1C(OP)=NC1(C)C: 27.6 ± 0.6
- C=CC(=C=O)SS[SiH3] → O=C1CC=C1SS[SiH3]: 30.6 ± 0.6
- C=C(N)C(Cl)=C=C(C)CC → CC/C(C)=C1\CC(N)=C1Cl: 32.1 ± 0.7
- C=C=C(C=N)N=C → C=C1CN=C1C=N: 32.2 ± 0.5
- C=C(C)/C(=C/N)NCOC → COCNC1=C(C)CC1N: 36.9 ± 0.7
- BC(=C)/C(CO)=C(\C)S → BC1=C(CO)C(C)(S)C1: 37.0 ± 0.6
- C=C(C)C(=C)CF → CC1=C(CF)CC1: 44.2 ± 0.5
- CCC1(C#CF)NN1 → CCC12[C-]=C(F)[NH+]1N2: 49.2 ± 0.6
- C/C(O)=C/C=C(\C)O → C[C@@]1(O)C=C[C@]1(C)O: 51.5 ± 0.3
- C=NC1=C2CC21O → O[C@]12C[C@]13CN=C32: 51.8 ± 0.5
- N=C/C(O)=C/F → OC1=CNC1F: 54.6 ± 0.4